Easiest reactions found, calculated (gas phase, no zero-point energy; products apart; machine-learned potential)

C[C@H]1CS[C@@]1(O)C=N
→ CC(CS)C(=O)C=N: Ea = 43.5 ± 0.6 kcal/mol   ΔE = -3.7 ± 0.6 kcal/mol
→ C=CC.N=CC(O)=S: Ea = 61.5 ± 2.1 kcal/mol   ΔE = +16.4 ± 0.6 kcal/mol  (retro-[2+2] cycloaddition)
→ CC1=C(C=N)SC1.O: Ea = 73.8 ± 0.6 kcal/mol   ΔE = +17.4 ± 0.6 kcal/mol  (loss of water)


C=NC(N)C(N)=O
→ C=NC(N)C(=N)O: Ea = 50.3 ± 0.5 kcal/mol   ΔE = +14.8 ± 0.5 kcal/mol  ([1,3] hydrogen shift)
→ C/N=C\N.N=C=O: Ea = 65.5 ± 0.5 kcal/mol   ΔE = +9.8 ± 0.5 kcal/mol  (loss of isocyanic acid)
→ C=N/C(N)=C(/N)O: Ea = 70.2 ± 0.5 kcal/mol   ΔE = +16.9 ± 0.5 kcal/mol  ([1,3] hydrogen shift)
→ C=NCN.N=C=O: Ea = 96.2 ± 0.5 kcal/mol   ΔE = +20.3 ± 0.5 kcal/mol  (loss of isocyanic acid)